Calculated reaction energies (gas phase, no zero-point energy; products apart; closed-shell steps only; machine-learned potential, ±0.6 kcal/mol)

product, reaction energy (kcal/mol)

Reactions of C#CC(C)(O)CCl
C#CC(C)(Cl)CO	1.4
CC(=C=CO)CCl	-0.8  ([1,3] shift of a group)
C#CC(=C)CCl.O	13.6  (loss of water)
C#C/C(C)=C\Cl.O	11.4  (loss of water)
CC1(O)C/C1=C\Cl	5.9
C=C1OC1(C)CCl	2.0
C#C.CC(=O)CCl	14.8  (loss of acetylene)
C#CC(C)=O.CCl	13.4  (loss of chloromethane)
C.C#CC(=O)CCl	14.7  (loss of methane)
Reactions of C[C@H]1C[Si@@H](C)CCN1
C=C[Si@H](C)C[C@H](C)N	14.4
C=CC[SiH](C)CCN	16.0
C/C=N/CC[SiH](C)C	9.7
C=NC(C)C[SiH](C)C	12.8
C/[SiH]=C/CNC(C)C	46.4
Reactions of C=C=C=NC(F)(F)Br
C=C=C(Br)N=C(F)F	-7.9  ([1,3] shift of a group)
FC(F)=NC#CCBr	-8.7  ([1,5] shift of a group)
C=C=C(F)/N=C(/F)Br	-1.3  ([1,3] shift of a group)
FCC#C/N=C(/F)Br	-1.5  ([1,5] shift of a group)
Reactions of C=C=COC(F)/N=C\C
C=C(C=O)C(C)/N=C/F	-35.7  ([3,3] sigmatropic shift)
C#CC.C/C=N\C(=O)F	-14.1
C=C=C=O.CC/N=C/F	10.1
C=C=COC(F)N[C]C	31.1  ([1,2] hydrogen shift)
Reactions of C=CCC/C=[NH+]/[B-](F)(F)F
C=CC[NH+](C=C)[B-](F)(F)F	11.7  ([3,3] sigmatropic shift)
CC1CCC=[N+]1[B-](F)(F)F	-21.3
F[B-](F)(F)[NH+]1C=CCCC1	-13.7
F[B-](F)(F)[NH+]1CC2CCC21	12.9
C=C=C.C=C[NH2+][B-](F)(F)F	41.5
F[B-](F)(F)[NH2+]C1C=CCC1	-15.9
Reactions of C=C(SCl)C(O)(F)OC
C=C(SCl)C(=O)OC.F	-3.6  (loss of hydrogen fluoride)
C=C(SCl)C(=O)F.CO	6.1  (loss of methanol)
C/C(SCl)=C(/O)F.C=O	14.6  (loss of formaldehyde)
C/C(SCl)=C(\O)F.C=O	18.9  (loss of formaldehyde)
COC(O)(F)C(=S)CCl	-4.3  ([1,3] shift of a group)
COC(=O)C(C)(F)SCl	-15.3